Easiest reactions found, calculated (electronic energies, gas phase; reactants and products apart; closed-shell steps only)

O=C1[C@@H]2CC[C@H]1[C@H](O)C2

| product | barrier (kJ/mol) | reaction energy (kJ/mol) | kind |
|---|---|---|---|
| O=CCC1CCC=C1O | 166 ± 2 | 40 ± 2 |  |
| O[C@]12O[C@@H]3C[C@H]1CC[C@@H]32 | 283 ± 2 | 72 ± 2 |  |
| O.O=C1[C@@H]2C=C[C@H]1CC2 | 294 ± 2 | 65 ± 2 | loss of water |
| O=C[C@H]1CCC=C[C@H]1O | 335 ± 2 | 37 ± 2 |  |
| O=C1O[C@@H]2CCCC[C@H]12 | 341 ± 2 | -28 ± 2 |  |
| O=C[C@@H]1CC=C[C@H](O)C1 | 346 ± 2 | 32 ± 2 |  |
| O=CCC1CCCC1=O | 351 ± 2 | -15 ± 2 |  |
| C[C@H]1CC[C@@H](C=O)C1=O | 351 ± 2 | -17 ± 2 |  |

C=C=CC(C)[BH2-][S+](O)CC#CCl

| product | barrier (kJ/mol) | reaction energy (kJ/mol) | kind |
|---|---|---|---|
| C=C=CC(C)BSO.C=C=CCl | 118 ± 4 | -51 ± 4 |  |

C[C@@H]1CO[C@H](S)[C@H]1O

| product | barrier (kJ/mol) | reaction energy (kJ/mol) | kind |
|---|---|---|---|
| C[C@H](CO)[C@H](O)C=S | 153 ± 2 | 42 ± 2 |  |
| CC1=CC(S)OC1.O | 298 ± 2 | 41 ± 2 | loss of water |
| CC1C=C(S)OC1.O | 319 ± 2 | 42 ± 2 | loss of water |
| CC(CO)COC=S | 322 ± 2 | 23 ± 2 |  |
| CC(CO)/C(O)=C/S | 344 ± 9 | 4 ± 2 |  |
| CC(C=O)COCS | 364 ± 2 | 42 ± 2 |  |

C/C=N\C#CC(C)S

| product | barrier (kJ/mol) | reaction energy (kJ/mol) | kind |
|---|---|---|---|
| C=CN=C=CC(C)S | 210 ± 2 | -29 ± 2 | [1,5] hydrogen shift |

C=CC(=C)C=N.FCC1=NNC1

| product | barrier (kJ/mol) | reaction energy (kJ/mol) | kind |
|---|---|---|---|
| N=CC1=CCN2NCC2(CF)C1 | 90 ± 4 | -140 ± 4 | [4+2] cycloaddition |

O=C=NC(=O)C(=O)/N=C\CO

| product | barrier (kJ/mol) | reaction energy (kJ/mol) | kind |
|---|---|---|---|
| O=C=NC(=O)C1(O)N=CCO1 | 170 ± 3 | -18 ± 3 |  |
| O=C=N/C=C\O.O=C=NC=O | 276 ± 3 | 31 ± 3 |  |

C=C(Cl)C(=C=O)C1CP1C

| product | barrier (kJ/mol) | reaction energy (kJ/mol) | kind |
|---|---|---|---|
| CP1C[C@@H]2C(=C=O)[C@]2(Cl)C1 | 225 ± 9 | -3 ± 3 |  |
| C=PC/C=C(/C=O)C(=C)Cl | 226 ± 3 | 30 ± 3 |  |
| C=C(Cl)C(=C=O)C/C=P/C | 268 ± 3 | 23 ± 3 |  |
| C/C(Cl)=C1\C(=O)CP2CC12 | 310 ± 3 | -109 ± 3 |  |

CC1(F)CN(CO)C1

| product | barrier (kJ/mol) | reaction energy (kJ/mol) | kind |
|---|---|---|---|
| C=O.CC1(F)CNC1 | 181 ± 2 | 85 ± 2 | loss of formaldehyde |
| C=C(C)F.C=NCO | 263 ± 9 | 71 ± 2 | retro-[2+2] cycloaddition |
| C=C1CN(CO)C1.F | 278 ± 2 | 88 ± 2 | loss of hydrogen fluoride |
| CC1=CN(CO)C1.F | 290 ± 2 | 86 ± 2 | loss of hydrogen fluoride |
| C=NCC(C)(F)CO | 354 ± 2 | -36 ± 2 |  |

C/C=C/C(=C=S)C=O

| product | barrier (kJ/mol) | reaction energy (kJ/mol) | kind |
|---|---|---|---|
| CC1C=C(C=O)C1=S | 143 ± 2 | 31 ± 2 | ring closure (ring of 4) |
| C[C@@H]1[C@H]2C(=S)[C@@]12C=O | 231 ± 2 | 103 ± 2 |  |

BC(ON)C(O)O

| product | barrier (kJ/mol) | reaction energy (kJ/mol) | kind |
|---|---|---|---|
| BC(C=O)ON.O | 205 ± 2 | 35 ± 2 | loss of water |

C=C=N[C]C1=CC12SC2=O

| product | barrier (kJ/mol) | reaction energy (kJ/mol) | kind |
|---|---|---|---|
| [C-]#[N+]C(=C)C1(C#C)SC1=O | 156 ± 3 | -236 ± 3 |  |

N=CCC(O)F.S=N[C@]12C[C@H]1C2

| product | barrier (kJ/mol) | reaction energy (kJ/mol) | kind |
|---|---|---|---|
| O[C@@H](F)C/C=N/SN[C@]12C[C@H]1C2 | 118 ± 4 | -99 ± 4 | addition |